Calculated reaction path (gas phase, no zero-point energy; from a machine-learned potential, ±0.7 kcal/mol)

C[C@@](Br)(CO)[C@@](C)(Br)CN → C[C@@](Br)(CO)[C@@]1(C)C[NH2+]1.[Br-] (loss of bromide)

Start (Å)
C -1.52 1.11 -0.18
C -0.50 0.06 -0.58
Br 0.05 0.51 -2.44
C -1.19 -1.32 -0.76
N -1.88 -1.89 0.38
C 0.81 0.04 0.25
C 1.73 -1.12 -0.09
Br 0.35 -0.18 2.18
C 1.65 1.33 0.22
O 1.00 2.50 0.67
H -1.85 0.94 0.84
H -1.11 2.11 -0.25
H -2.38 1.04 -0.84
H -1.93 -1.18 -1.55
H -0.47 -2.04 -1.14
H -2.61 -1.28 0.71
H -1.25 -2.04 1.16
H 1.26 -2.08 0.10
H 2.64 -1.06 0.51
H 2.00 -1.07 -1.15
H 2.55 1.13 0.81
H 1.95 1.52 -0.80
H 0.78 2.37 1.60

Saddle point (Å), 38.8 kcal/mol above the start
C -1.53 1.13 -0.18
C -0.62 -0.05 -0.29
Br 0.44 0.60 -2.82
C -1.07 -1.22 -1.04
N -1.61 -1.49 0.30
C 0.72 -0.06 0.45
C 1.63 -1.21 0.06
Br 0.36 -0.24 2.41
C 1.50 1.27 0.34
O 0.86 2.39 0.89
H -1.70 1.40 0.86
H -1.05 1.97 -0.68
H -2.47 0.92 -0.69
H -1.83 -1.03 -1.79
H -0.33 -1.93 -1.37
H -2.58 -1.31 0.49
H -1.14 -2.14 0.91
H 1.18 -2.18 0.25
H 2.55 -1.15 0.62
H 1.84 -1.11 -1.01
H 2.47 1.09 0.81
H 1.64 1.46 -0.73
H 0.85 2.29 1.84

Product (Å), 31.2 kcal/mol from the start
C -1.56 1.11 -0.08
C -0.71 -0.13 -0.10
Br 0.70 0.34 -3.10
C -0.95 -1.07 -1.20
N -1.51 -1.38 0.21
C 0.66 -0.10 0.58
C 1.57 -1.24 0.15
Br 0.33 -0.27 2.53
C 1.39 1.23 0.33
O 0.81 2.35 0.94
H -1.67 1.51 0.92
H -1.09 1.85 -0.72
H -2.55 0.88 -0.50
H -1.71 -0.83 -1.92
H -0.20 -1.77 -1.50
H -2.49 -1.25 0.40
H -1.05 -2.09 0.77
H 1.13 -2.22 0.31
H 2.49 -1.20 0.74
H 1.80 -1.10 -0.91
H 2.42 1.09 0.66
H 1.38 1.39 -0.75
H 0.92 2.27 1.89

Changing bonds at start, saddle and product (Å; atoms numbered as listed): C2–Br3 1.99, 2.82, 3.35; C2–N5 2.57, 1.84, 1.51


CS[C@]1(OC=S)CC[C@@H](Cl)O1 → CSC1(OC=S)CC=CO1.Cl (loss of hydrogen chloride)

Start (Å)
C 2.16 0.32 -1.76
S 0.71 1.26 -1.26
C -0.04 0.05 -0.16
O -0.33 -1.18 -0.85
C -1.21 -1.12 -1.85
S -1.61 -2.40 -2.74
C -1.27 0.64 0.55
C -0.76 0.87 1.97
C 0.27 -0.23 2.10
Cl -0.53 -1.79 2.56
O 0.87 -0.33 0.84
H 1.86 -0.61 -2.23
H 2.69 0.93 -2.48
H 2.79 0.13 -0.90
H -1.62 -0.13 -2.03
H -1.62 1.55 0.06
H -2.07 -0.10 0.54
H -1.54 0.81 2.72
H -0.26 1.83 2.04
H 1.04 -0.08 2.83

Saddle point (Å), 48.4 kcal/mol above the start
C 1.98 0.07 -2.12
S 0.82 1.26 -1.44
C 0.04 0.25 -0.19
O -0.30 -1.04 -0.64
C -1.23 -1.11 -1.62
S -1.61 -2.49 -2.33
C -1.07 1.01 0.54
C -0.74 0.80 2.01
C 0.57 0.26 2.00
Cl -0.92 -1.95 3.01
O 1.03 -0.09 0.86
H 1.45 -0.77 -2.57
H 2.53 0.60 -2.89
H 2.67 -0.28 -1.35
H -1.68 -0.15 -1.89
H -1.06 2.06 0.26
H -2.04 0.58 0.28
H -1.20 -0.22 2.44
H -0.95 1.57 2.74
H 1.21 0.04 2.85

Product (Å), 14.4 kcal/mol from the start
C 2.09 0.28 -2.01
S 0.74 1.37 -1.51
C 0.16 0.48 -0.07
O -0.23 -0.89 -0.39
C -1.15 -1.07 -1.33
S -1.81 -2.51 -1.63
C -0.99 1.22 0.64
C -0.54 1.14 2.07
C 0.68 0.62 2.10
Cl -1.91 -2.62 2.08
O 1.19 0.29 0.86
H 1.71 -0.70 -2.29
H 2.56 0.75 -2.86
H 2.80 0.18 -1.20
H -1.40 -0.18 -1.91
H -1.07 2.25 0.28
H -1.93 0.71 0.45
H -1.63 -2.81 0.83
H -1.11 1.47 2.92
H 1.34 0.41 2.92

Changing bonds at start, saddle and product (Å; atoms numbered as listed): C8–H18 1.09, 1.20, 4.28; C9–Cl10 1.80, 2.85, 4.14; Cl10–H18 2.79, 1.84, 1.29


C#C/C(BC)=C(\N)Br → C=C=C(BC)C(=N)Br ([1,5] hydrogen shift)

Start (Å)
C 2.23 0.33 1.00
C 1.12 0.10 0.58
C -0.20 -0.21 0.12
B -0.84 0.56 -1.04
C -0.09 1.70 -1.79
C -0.79 -1.24 0.80
N -0.22 -1.91 1.82
Br -2.52 -1.88 0.41
H 3.21 0.56 1.33
H -1.93 0.24 -1.39
H 0.82 2.05 -1.30
H 0.19 1.33 -2.78
H -0.75 2.55 -1.98
H 0.71 -1.65 2.09
H -0.69 -2.67 2.27

Saddle point (Å), 40.9 kcal/mol above the start
C 1.98 -0.11 1.31
C 0.97 0.26 0.66
C -0.30 0.00 0.20
B -0.89 0.58 -1.07
C -0.09 1.61 -1.95
C -0.79 -1.13 0.97
N -0.04 -1.79 1.78
Br -2.56 -1.75 0.63
H 2.72 0.25 2.00
H -1.98 0.24 -1.42
H 0.83 1.98 -1.51
H 0.16 1.12 -2.90
H -0.72 2.46 -2.23
H 1.36 -1.21 1.50
H -0.44 -2.63 2.16

Product (Å), 1.6 kcal/mol from the start
C 1.95 0.63 1.31
C 0.86 0.13 0.81
C -0.26 -0.33 0.28
B -0.66 0.07 -1.17
C 0.13 1.11 -2.01
C -1.05 -1.28 1.10
N -0.57 -2.25 1.73
Br -2.94 -0.83 1.13
H 1.93 1.55 1.87
H -1.63 -0.46 -1.63
H 1.06 1.46 -1.56
H 0.33 0.74 -3.01
H -0.53 1.98 -2.15
H 2.89 0.12 1.18
H -1.27 -2.77 2.26

Bond lengths, start to saddle to product (Å; atoms in order): N7–H14 1.01, 1.54, 4.23; C1–H14 2.72, 1.27, 1.08